[1,5] hydrogen shift: 6 computed examples (electronic energies, gas phase; closed-shell steps only)

(barrier; kcal/mol)
C#C/N=C(\O)C(=O)C(N)=S | C=C=NC(=O)C(=O)C(N)=S | 24 ± 1
C#C/C(C(N)=C=C)=C(/N)CC | C#C/C(C(=N)CC)=C(\N)C=C | 11 ± 1
CN(O)C1=C(Cl)OCC=C1 | CN(O)C1=CC=COC1Cl | 45 ± 1
CC1=COPC(N)=C1 | CC1=CC(N)=POC1 | 31 ± 1
N=C=C=C(S)CF | NC#C/C(S)=C/F | 64 ± 1
C/N=C(/C=O)SC | C=[S+]/C(=C\O)[N-]C | 67 ± 2